Calculated reaction path (gas phase, no zero-point energy; ±0.03 eV)

C[C@@]1(N(CF)[C@@H](N)S)CP1 → C[C@@]1(N(CF)[C@@H]([NH3+])[S-])CP1 ([1,3] hydrogen shift)

Start (Å)
C 2.02 0.02 0.88
C 0.97 -0.40 -0.13
N -0.36 -0.40 0.43
C -1.25 -1.45 0.16
F -1.70 -1.45 -1.19
C -0.95 0.93 0.61
N -1.92 1.40 -0.34
S -1.69 0.93 2.28
C 1.16 0.06 -1.54
P 1.42 -1.76 -1.33
H 2.99 0.12 0.41
H 1.76 0.98 1.33
H 2.09 -0.71 1.68
H -2.14 -1.36 0.78
H -0.76 -2.41 0.30
H -0.12 1.63 0.60
H -1.51 1.45 -1.26
H -2.70 0.76 -0.40
H -2.39 2.06 2.10
H 2.02 0.69 -1.77
H 0.27 0.28 -2.11
H 2.80 -1.67 -1.03

Saddle point (Å), 1.21 eV above the start
C 2.12 -0.14 0.81
C 0.96 -0.42 -0.12
N -0.32 -0.35 0.56
C -1.19 -1.43 0.58
F -1.97 -1.49 -0.64
C -0.87 0.96 0.74
N -1.89 1.37 -0.34
S -1.95 1.23 2.17
C 1.05 0.14 -1.51
P 1.16 -1.71 -1.45
H 3.06 -0.11 0.26
H 1.98 0.82 1.31
H 2.19 -0.91 1.57
H -1.92 -1.31 1.37
H -0.66 -2.37 0.62
H -0.04 1.67 0.70
H -1.57 2.12 -0.94
H -2.17 0.56 -0.88
H -2.62 1.61 0.71
H 1.94 0.70 -1.78
H 0.14 0.50 -1.97
H 2.57 -1.75 -1.31

Product (Å), 0.71 eV from the start
C 2.10 -0.05 0.79
C 0.94 -0.38 -0.13
N -0.32 -0.38 0.56
C -1.17 -1.48 0.59
F -2.05 -1.47 -0.56
C -0.88 0.89 0.92
N -1.86 1.34 -0.29
S -1.88 1.01 2.35
C 1.02 0.17 -1.53
P 1.21 -1.68 -1.45
H 3.03 0.04 0.23
H 1.91 0.89 1.30
H 2.21 -0.82 1.54
H -1.83 -1.42 1.45
H -0.62 -2.41 0.52
H -0.09 1.64 0.85
H -1.40 1.61 -1.15
H -2.47 0.53 -0.47
H -2.42 2.09 0.10
H 1.87 0.77 -1.80
H 0.09 0.45 -2.02
H 2.61 -1.66 -1.31

Bond lengths, start to saddle to product (Å; atoms in order): S8–H19 1.34, 1.65, 2.56; N7–H19 2.57, 1.30, 1.02


CC[C@H]1NC[C@@H]1S → C=N.CC/C=C/S (retro-[2+2] cycloaddition)

Start (Å)
C -1.56 0.64 -1.78
C -1.23 -0.25 -0.59
C 0.20 -0.08 -0.15
N 0.54 1.26 0.42
C 1.43 0.61 1.41
C 0.67 -0.70 1.18
S 1.68 -2.19 1.19
H -1.39 1.69 -1.53
H -2.59 0.52 -2.10
H -0.92 0.39 -2.64
H -1.40 -1.30 -0.84
H -1.88 0.01 0.25
H 0.89 -0.37 -0.95
H 1.01 1.88 -0.22
H 2.47 0.52 1.08
H 1.40 1.04 2.41
H -0.16 -0.81 1.88
H 0.68 -3.07 1.12

Saddle point (Å), 2.72 eV above the start
C -1.57 0.17 -2.12
C -1.24 -0.17 -0.67
C 0.20 -0.48 -0.45
N 0.30 1.77 1.32
C 1.27 0.73 1.49
C 0.70 -0.62 0.92
S 2.10 -1.79 1.06
H -1.00 1.05 -2.44
H -2.63 0.40 -2.24
H -1.32 -0.65 -2.79
H -1.85 -1.02 -0.34
H -1.50 0.66 -0.01
H 0.91 -0.42 -1.27
H 0.34 2.38 2.14
H 2.15 0.96 0.88
H 1.61 0.59 2.52
H -0.09 -0.94 1.59
H 1.46 -2.83 0.52

Product (Å), 0.57 eV from the start
C -1.41 -0.03 -2.23
C -1.08 0.04 -0.74
C 0.23 -0.62 -0.43
N 0.24 2.44 1.75
C 1.28 1.72 1.62
C 0.40 -1.55 0.51
S 1.99 -2.17 0.94
H -0.65 0.47 -2.82
H -2.37 0.45 -2.44
H -1.47 -1.07 -2.56
H -1.87 -0.43 -0.15
H -1.03 1.08 -0.43
H 1.09 -0.31 -1.02
H -0.19 2.27 2.66
H 1.85 1.79 0.70
H 1.65 1.03 2.37
H -0.44 -1.90 1.11
H 1.61 -3.40 1.27

Bond lengths, start to saddle to product (Å; atoms in order): C3–N4 1.49, 2.87, 3.76; C5–C6 1.54, 1.57, 3.57